Loss of methanol: 6 computed examples (electronic energies, gas phase; closed-shell steps only; ±0.7 kcal/mol)

(barrier; kcal/mol)
CO[C@]1(Br)CCO[C@@]1(C)Br>>CC1(Br)OCC=C1Br.CO  70.9
COC(=C=CO)N(O)[SiH2]C>>CO.C[SiH2]N(O)C#CC=O  44.2
COC1CCCON1>>C1=NOCCC1.CO  56.2
CO[C@](C)(C(=O)Cl)[C@H](Cl)CN>>C=C(C(=O)Cl)C(Cl)CN.CO  70.2
C=NC[C@](C)(O)[C@](C)(N)OC>>C=NCC(C)(O)C(C)=N.CO  58.5
CO[C@]1(O)C[C@H]1Br>>CO.O=C1CC1Br  52.0